Computed reactions and barriers (electronic energies, gas phase; products apart)

CC1=C[NH:1][CH:2]([Cl:3])C1>>CC1=C[N:1]=[CH:2]C1.[ClH:3]
broken N1-H4, C2-Cl3; formed Cl3-H4
barrier 21.2 ± 0.5 kcal/mol, ΔE 13.6 ± 0.5 kcal/mol

CC1=CN[CH:1]([Cl:2])[CH2:3]1>>Cc1c[nH][cH:1][cH:3]1.[ClH:2]
broken C1-Cl2, C3-H4; formed Cl2-H4
barrier 22.5 ± 0.5 kcal/mol, ΔE -1.5 ± 0.5 kcal/mol

C[C:1]1=C[NH:2]C(Cl)C1>>C[C@H:1]1C=[N:2][C@H](Cl)C1
broken N2-H3; formed C1-H3
barrier 75.8 ± 0.5 kcal/mol, ΔE -0.6 ± 0.5 kcal/mol

CC1=C[NH:1][CH:2](Cl)[CH2:3]1>>C/C(C=[NH:1])=[CH:3]/[CH2:2]Cl
broken N1-C2, C3-H4; formed C2-H4
barrier 88.7 ± 0.5 kcal/mol, ΔE 12.5 ± 0.5 kcal/mol

* * *

C=C(CC)C([OH:1])[C:2](OC)=[O:3]>>C=C(CC)[C@@H]1[O:1][C@:2]1(OC)[OH:3]
broken O1-H4; formed O1-C2, O3-H4
barrier 53.0 ± 0.4 kcal/mol, ΔE 29.7 ± 0.4 kcal/mol

C=C(CC)[CH:1]([OH:2])[C:3](=O)[O:4]C>>C=C(CC)[CH:1]=[O:2].C[OH:4].[O+]#[C-:3]
broken C1-C3, O2-H5, C3-O4; formed O4-H5
barrier 60.4 ± 0.4 kcal/mol, ΔE 28.0 ± 0.4 kcal/mol

CC[C:2](=[CH2:1])[CH:3](O)C(OC)=[O:4]>>CC[C:2]#[CH:1].CO/C(=[CH:3]\O)[OH:4]
broken C1-H5, C2-C3; formed O4-H5
barrier 80.5 ± 0.4 kcal/mol, ΔE 66.1 ± 0.4 kcal/mol

CC[C:2](C(O)C(=O)O[CH3:3])=[CH2:1]>>CC[C@:2]1([CH3:1])[C@H](O)C(=O)O[CH2:3]1
broken C3-H4; formed C1-H4, C2-C3
barrier 98.2 ± 0.4 kcal/mol, ΔE -18.3 ± 0.4 kcal/mol

* * *

C=C1[C@@H](Br)[C@H:2]([Cl:3])[NH:1]1>>C=C1C(Br)[CH:2]=[N:1]1.[ClH:3]
broken N1-H4, C2-Cl3; formed Cl3-H4
barrier 35.7 ± 0.5 kcal/mol, ΔE 20.4 ± 0.5 kcal/mol

Cl[C@@H]1NC(=[CH2:1])[C@H:2]1[Br:3]>>ClC1NC([CH2:1][Br:3])=[CH:2]1
broken C2-Br3; formed C1-Br3
barrier 53.5 ± 2.1 kcal/mol, ΔE 6.3 ± 0.5 kcal/mol

C=C1N[C@@H:1](Cl)[C@@H:2]1[Br:3]>>C=C1N[C:1](Cl)=[CH:2]1.[BrH:3]
broken C1-H4, C2-Br3; formed Br3-H4
barrier 62.8 ± 2.1 kcal/mol, ΔE 27.0 ± 0.5 kcal/mol

Cl[C@@H:2]1NC(=[CH2:1])[C@H]1Br>>Cl[C-:2]1[NH+]=C([CH3:1])C1Br
broken C2-H3; formed C1-H3
barrier 75.2 ± 0.5 kcal/mol, ΔE 37.6 ± 0.5 kcal/mol

Cl[C@H]1[C@H](Br)C(=[CH2:1])[NH:2]1>>Cl[C@H]1[C@H](Br)C([CH3:1])=[N:2]1
broken N2-H3; formed C1-H3
barrier 75.6 ± 0.5 kcal/mol, ΔE -5.8 ± 0.5 kcal/mol

* * *

[SiH3][C:4]1=C[NH:3]C([CH:2]=[O:1])O1>>[SiH3][C@@:4]12C=[N:3][C@@H](O1)[C@@H:2]2[OH:1]
broken N3-H5; formed O1-H5, C2-C4
barrier 48.5 ± 0.6 kcal/mol, ΔE 25.0 ± 0.6 kcal/mol

O=C[CH:1]1[NH:2][CH:3]=C([SiH3])[O:4]1>>O=C/[CH:1]=[N:2]\[CH2:3]C([SiH3])=[O:4]
broken C1-O4, N2-H5; formed C3-H5
barrier 74.0 ± 0.6 kcal/mol, ΔE 8.2 ± 0.6 kcal/mol

* * *

O[B:1]1OC=C[CH2:2]1>>O[BH-:1]1[O+]=CC=[CH:2]1
broken C2-H3; formed B1-H3
barrier 47.2 ± 0.4 kcal/mol, ΔE 41.4 ± 0.4 kcal/mol

OB1OC=[CH:2][CH2:1]1>>O[B-]1=[CH:1][CH2:2]C=[O+]1
broken C1-H3; formed C2-H3
barrier 58.8 ± 0.4 kcal/mol, ΔE 51.2 ± 0.4 kcal/mol

C1=C[CH2:3][B:2]([OH:1])O1>>C(=C/[CH3:3])/O[B:2]=[O:1]
broken O1-H4, B2-C3; formed C3-H4
barrier 68.6 ± 0.4 kcal/mol, ΔE 19.4 ± 0.4 kcal/mol

* * *

NC(=[CH2:1])[N:2](C=O)[O:3][CH3:4]>>N/C([CH3:1])=[N:2]\C=O.[O:3]=[CH2:4]
broken N2-O3, C4-H5; formed C1-H5
barrier 30.8 ± 0.6 kcal/mol, ΔE -34.7 ± 0.6 kcal/mol

NC(=[CH2:1])[N:2](C=O)[O:3][CH3:4]>>N/C([CH3:1])=[N:2]/C=O.[O:3]=[CH2:4]
broken N2-O3, C4-H5; formed C1-H5
barrier 35.0 ± 0.6 kcal/mol, ΔE -30.8 ± 0.6 kcal/mol

C=[C:1]([NH2:2])[N:3](C=[O:4])OC>>C=[C:1]=[NH:2].CO/[N:3]=C/[OH:4]
broken C1-N3, N2-H5; formed O4-H5
barrier 47.0 ± 0.6 kcal/mol, ΔE 33.5 ± 0.6 kcal/mol

C=C(N)[N:1](C=[O:2])[O:3][CH3:4]>>C=C(N)/[N:1]=C/[OH:2].[O:3]=[CH2:4]
broken N1-O3, C4-H5; formed O2-H5
barrier 49.2 ± 0.6 kcal/mol, ΔE -15.5 ± 0.6 kcal/mol

CON(C(=[CH2:1])[NH2:2])[CH:3]=[O:4]>>CON1C(=[NH:2])[CH2:1][CH:3]1[OH:4]
broken N2-H5; formed C1-C3, O4-H5
barrier 62.8 ± 0.6 kcal/mol, ΔE 11.8 ± 0.6 kcal/mol